Calculated reactions, lowest barriers found (gas phase, no zero-point energy; products apart; closed-shell steps only)

C=C[C@@H](CC#N)C[C@H](C=C)C(N)=O

| product | barrier (kcal/mol) | reaction energy (kcal/mol) |
|---|---|---|
| C=CC1=C(N)OCCC(CC#N)C1 | 55.4 ± 0.9 | 8.1 ± 0.9 |

* * *

CCC(=S)CO/C(O)=C/O

| product | barrier (kcal/mol) | reaction energy (kcal/mol) |
|---|---|---|
| C=C(CC)SC(O)C(=O)O | 14.8 ± 0.8 | -33.1 ± 0.7 |
| CCC(=S)CO.O=C=CO | 49.3 ± 0.7 | 22.3 ± 0.7 |
| C=C.O/C=C(\O)OCC=S | 68.1 ± 2.1 | 31.9 ± 0.7 |

* * *

O=[N+]([O-])[C@@H]1CO[C@H](OP(=O)(O)O)C1

| product | barrier (kcal/mol) | reaction energy (kcal/mol) |
|---|---|---|
| O=NO.O=P(O)(O)OC1C=CCO1 | 52.3 ± 0.9 | 18.5 ± 0.9 |
| O=NO.O=P(O)(O)OC1CC=CO1 | 54.4 ± 0.9 | 18.3 ± 0.9 |
| O=NO[C@@H]1CO[C@H](OP(=O)(O)O)C1 | 62.4 ± 0.9 | 2.8 ± 0.9 |
| O=P(O)(O)OC1CC=[N+]([O-])OCO1 | 90.2 ± 1.0 | 22.0 ± 0.9 |
| O=NC1COC(OP(=O)(O)OO)C1 | 100.4 ± 1.1 | 63.4 ± 0.9 |

* * *

[N-]=[N+]=N[C@@H]1C[C@H](S)CO1

| product | barrier (kcal/mol) | reaction energy (kcal/mol) |
|---|---|---|
| N#N.SC1CN=COC1 | 35.2 ± 0.6 | -55.4 ± 0.6 |